Calculated reactions, lowest barriers found (gas phase, electronic energies; products apart; ±3 kJ/mol)

reaction, barrier, reaction energy (kJ/mol)
COC(=C=S)/C(Br)=N/C(O)Cl -> COC(=C=NC(O)Cl)C(=S)Br | 81 | 25
COC(=C=S)/C(Br)=N/C(O)Cl -> COC(=C=S)/C(Br)=N/C=O.Cl | 113 | 29
COC(=C=S)/C(Br)=N/C(O)Cl -> COC(=C=S)C(=N)Br.O=CCl | 184 | 41
COC(=C=S)/C(Br)=N/C(O)Cl -> C=O.OC(Cl)/N=C(\Br)C#CS | 229 | 93